Partners for CSCN=C=S: lowest calculated barriers found (gas phase, electronic energies; relative to separate molecules; closed-shell steps only; ±0.7 kcal/mol)

imidazole: CSC/N=C(/[S-])n1cc[nH+]c1, barrier 14.8 kcal/mol, ΔE 13.6 kcal/mol
formonitrile oxide: CSC/N=c1\oncs1, barrier 17.4 kcal/mol, ΔE -34.0 kcal/mol
1,3-butadiene: CSCN1CC=CCC1=S, barrier 33.5 kcal/mol, ΔE -31.9 kcal/mol
methyl vinyl ether: C=NC(=S)CC(OC)SC, barrier 35.9 kcal/mol, ΔE -7.6 kcal/mol
water: CSCNC(O)=S, barrier 41.0 kcal/mol, ΔE -17.5 kcal/mol
boron trifluoride: CSC/N=C(\F)SB(F)F, barrier 41.2 kcal/mol, ΔE 27.6 kcal/mol
isoprene: C=NC(=S)CC(SC)C(=C)C, barrier 41.3 kcal/mol, ΔE -5.3 kcal/mol
methylamine: CSC/N=C(\S)CN, barrier 70.0 kcal/mol, ΔE -8.1 kcal/mol